Addition, calculated barrier and reaction energy (gas phase, electronic energies; relative to separate molecules; closed-shell steps only; machine-learned potential, ±3 kJ/mol)

barrier, reaction energy in kJ/mol
O=C=NCBr.Oc1ccccc1>>O=C1C=CC=CC1C(=O)NCBr  105  -18
C=CO.O=C=NCc1ccncc1>>O=C(CCO)/N=C/c1ccncc1  149  -68
NN.O=C=NCC(F)(F)F>>NN/C(O)=N\CC(F)(F)F  149  -42
C=P.O=C=NCCO>>C=PN(C=O)CCO  160  -103
CC(C)(C)CN=C=O.N>>CC(C)(C)C/N=C(\N)O  167  -25
C=CN(C)C.O=C=NCCCl>>CC(C(=O)/N=C/CCl)N(C)C  186  -27
O=C=NCCC(=O)O.c1ccoc1>>O=C(O)C/C=N\C(=O)C1C=COC1  191  +31
C=C1CC1S.NSOC(=O)O>>O=C(O)OSNC[C@H]1C[C@H]1S  264  -129
CC/C=C/C=N.CPSC(C)C>>CCC(CC=N)P(C)SC(C)C  268  -95
CSCN=C=O.c1cc[nH]c1>>CS[C@H](N=C=O)[C@H]1C=CCN1  270  +2